Isomers, calculated energies in kJ/mol (electronic energies, gas phase; best shapes found; machine-learned potential, ±2 kJ/mol)

CN/C(C=O)=C(/C)Cl  0
C=C(Cl)/C(=C/O)NC  26
CNC1=C(Cl)CC1O  58
C=C(Cl)/C(=C/[O-])[NH2+]C  84

CC1CCC/C1=P\O  0
C[C@]12CCC[C@H]1P2O  1
CC1=C(PO)CCC1  5
C[C@H]1CCC[C@]12OP2  77

C/C=C(\S)C(=S)NN  0
C/C=C(S)/C(S)=N\N  43
CC/C(S)=C(/S)N=N  45
C/C=C([S-])/C(S)=[NH+]/N  85

B/C(=C\C)N(C)N  0
C/[N+](N)=C1\[BH2-]CC1  17
BC1(N(C)N)CC1  30
[BH2-]=C1CC[NH2+]N1C  95